Calculated relative energies of isomers, kcal/mol (gas phase, no zero-point energy; best shapes found; machine-learned potential, ±0.8 kcal/mol)

isomer,energy
CC(=O)Nc1ccc(-c2cccs2)[nH]1,0.0
C/C(O)=N/c1ccc(-c2cccs2)[nH]1,11.3
C/C([O-])=N/C1=CC=C(c2cccs2)[NH2+]1,49.1

isomer,energy
[S-]CC(Cl)Cc1ccccc1,0.0
SC[C-](Cl)Cc1ccccc1,43.9
Cl[CH-]CSCc1ccccc1,50.6

isomer,energy
CP(C)c1ccc(C(=O)O)[nH]1,0.0
CP(C)C1C=CC(C(=O)O)=N1,21.8
CP(C)C=C=CC(=N)C(=O)O,50.2

isomer,energy
O=Cc1ccc(F)[nH]1,0.0
O=CC1=NC(F)C=C1,21.5
FC1=CC2OC=C2N1,70.3